Computed reactant, transition state and product (electronic energies, gas phase; machine-learned potential, ±0.06 eV)

C1=C[C@@H]([C@H]2CO2)OOC1 → O=C/C=C\[C@H](O)[C@H]1CO1

Start (Å)
C -0.507 0.481 2.448
C -1.380 -0.372 1.583
C -0.933 -0.786 0.400
C 0.386 -0.298 -0.119
O 0.832 0.828 0.623
O 0.840 0.423 2.019
C 0.258 0.208 -1.532
C 1.346 0.026 -2.484
O 0.192 -0.823 -2.514
H -0.470 0.094 3.467
H -0.852 1.519 2.481
H -2.356 -0.652 1.953
H -1.504 -1.451 -0.235
H 1.140 -1.091 -0.096
H -0.445 1.020 -1.674
H 1.435 0.699 -3.326
H 2.257 -0.455 -2.152

Saddle point (Å), 1.92 eV above the start
C -1.195 0.393 2.197
C -0.410 -0.850 1.852
C 0.436 -0.962 0.829
C 0.774 0.143 -0.147
O 0.762 1.404 0.389
O -2.095 0.770 1.236
C -0.051 0.039 -1.413
C 0.541 0.336 -2.711
O 0.336 -1.019 -2.290
H -1.674 0.313 3.179
H -0.513 1.262 2.257
H -0.600 -1.724 2.462
H 0.888 -1.920 0.613
H 1.834 0.009 -0.439
H -1.118 0.154 -1.267
H -0.094 0.661 -3.523
H 1.579 0.645 -2.761

Product (Å), -2.36 eV from the start
C -1.499 0.092 2.245
C -0.528 -0.944 1.865
C 0.403 -0.898 0.897
C 0.775 0.217 -0.048
O 0.685 1.516 0.468
O -1.700 1.144 1.666
C -0.032 0.067 -1.320
C 0.594 0.275 -2.619
O 0.322 -1.049 -2.137
H -2.111 -0.157 3.125
H -0.216 1.635 0.804
H -0.618 -1.860 2.435
H 0.965 -1.810 0.732
H 1.823 0.068 -0.314
H -1.099 0.236 -1.216
H -0.009 0.582 -3.462
H 1.644 0.539 -2.657

Bond lengths, start to saddle to product (Å; atoms in order): C1–H11 1.09, 1.11, 2.47; O5–O6 1.45, 3.05, 2.70; O5–H11 2.60, 2.27, 0.97


CC/C=C(\F)O/N=C(\C)C=O → CCC(/N=C(\C)C=O)C(=O)F ([1,3] shift of a group)

Start (Å)
C 3.787 -0.339 -1.379
C 2.922 0.646 -0.598
C 1.639 0.027 -0.143
C 0.437 0.448 -0.496
F 0.225 1.510 -1.272
O -0.719 -0.189 -0.178
N -1.488 0.636 0.664
C -2.620 0.088 0.913
C -3.108 -1.218 0.394
C -3.457 0.918 1.818
O -4.557 0.576 2.183
H 3.276 -0.666 -2.284
H 4.008 -1.223 -0.782
H 4.732 0.118 -1.668
H 3.473 0.996 0.278
H 2.708 1.523 -1.206
H 1.667 -0.837 0.505
H -2.437 -2.019 0.699
H -4.106 -1.406 0.777
H -3.124 -1.204 -0.694
H -2.999 1.867 2.129

Saddle point (Å), 1.06 eV above the start
C 3.521 -0.527 -1.026
C 2.522 0.581 -0.697
C 1.123 0.088 -0.683
C 0.066 0.619 -1.389
F 0.315 1.701 -2.155
O -1.108 0.203 -1.350
N -1.819 1.174 0.282
C -2.390 0.284 0.966
C -2.847 -1.076 0.536
C -2.573 0.669 2.421
O -3.051 -0.090 3.225
H 3.366 -0.900 -2.036
H 3.411 -1.364 -0.337
H 4.542 -0.159 -0.949
H 2.747 0.975 0.300
H 2.617 1.410 -1.394
H 0.871 -0.767 -0.069
H -2.058 -1.799 0.741
H -3.719 -1.359 1.118
H -3.059 -1.082 -0.526
H -2.219 1.674 2.685

Product (Å), -2.18 eV from the start
C 2.552 -0.039 -1.659
C 1.754 0.612 -0.539
C 0.356 0.021 -0.405
C -0.423 0.129 -1.695
F -0.461 1.394 -2.148
O -0.967 -0.740 -2.285
N -0.382 0.756 0.621
C -1.271 0.145 1.308
C -1.736 -1.275 1.226
C -1.909 1.010 2.356
O -2.738 0.596 3.130
H 2.089 0.138 -2.631
H 2.630 -1.117 -1.517
H 3.560 0.369 -1.700
H 2.252 0.466 0.420
H 1.662 1.685 -0.692
H 0.427 -1.046 -0.189
H -1.226 -1.871 1.985
H -2.796 -1.310 1.464
H -1.566 -1.714 0.248
H -1.548 2.049 2.361

Bond lengths, start to saddle to product (Å; atoms in order): O6–N7 1.41, 2.03, 3.32; C3–N7 3.29, 3.28, 1.46